Loss of hydrogen cyanide, calculated barrier and reaction energy (gas phase, electronic energies; products apart; closed-shell steps only; ±0.5 kcal/mol)

(barrier, reaction energy; kcal/mol)
C=C(O[SiH3])SC=N>>C#N.CC(=S)O[SiH3]  25.4  -6.0
C=CC(=C)C(C)N=C>>C#N.C=C/C(C)=C\C  46.3  0.0
C=C(CC)C(F)C=N>>C#N.CC/C(C)=C/F  45.4  6.5
C=C(O[SiH3])SC=N>>C#N.C=C(S)O[SiH3]  61.6  10.9